COC(=O)C1=CC(=O)OC1=O with 6 partners: lowest computed barriers found (gas phase, no zero-point energy; relative to separate molecules; ±4 kJ/mol)

ozone: COC(=O)[C@@]12OOO[C@@H]1C(=O)OC2=O, barrier 22 kJ/mol, ΔE -186 kJ/mol
hydrogen cyanide: COC1=C2C(=O)OC(=O)C2N=CO1, barrier 129 kJ/mol, ΔE +13 kJ/mol
phosphaethene: COC1=C2C(=O)OC(=O)C2CPO1, barrier 54 kJ/mol, ΔE -144 kJ/mol
methylamine: CNC(=O)/C(=C\C(=O)O)C(=O)OC, barrier 57 kJ/mol, ΔE -90 kJ/mol
ethanol: CCOC(O)(OC)C1=CC(=O)OC1=O, barrier 158 kJ/mol, ΔE -13 kJ/mol
hydrazine: COC(=O)/C(=C/C(=O)NN)C(=O)O, barrier 105 kJ/mol, ΔE -78 kJ/mol